Lowest calculated barriers found (gas phase, no zero-point energy; relative to separate molecules; ±0.8 kcal/mol)

reactant: B1C[C@H]2NC[C@@H]12.CC#CCCF
product: C/C=C(\CCF)B1C[C@H]2NC[C@@H]12
barrier: -0.3 kcal/mol
reaction energy: -47.1 kcal/mol

reactant: CP/C=C(\O)F.O=C(Cl)/N=C\Cl
product: CP/C=C(/F)OC(Cl)/N=C(\O)Cl
barrier: 20.1 kcal/mol
reaction energy: 1.5 kcal/mol

reactant: CP/C=C(\O)F.O=C(Cl)/N=C\Cl
product: CP[C@H](C(=O)F)[C@H](Cl)NC(=O)Cl
barrier: 22.4 kcal/mol
reaction energy: -49.8 kcal/mol

reactant: CP/C=C(\O)F.O=C(Cl)/N=C\Cl
product: CPC(C(=O)F)N(CCl)C(=O)Cl
barrier: 45.1 kcal/mol
reaction energy: -36.7 kcal/mol